Calculated relative energies of isomers, kcal/mol (gas phase, electronic energies; best shapes found; machine-learned potential, ±0.5 kcal/mol)

N/C=C/CCl < C=CC(N)Cl < NC/C=C/Cl < ClCC1CN1 < [NH3+]C/[C-]=C/Cl
0, 1, 7, 15, 73

C[Si](C)(C)c1ccc(CO)cc1 < C[Si](C)(C)C1=CCC2(C=C1)CO2 < C[Si]1(C)C[C@@]12C=C[C@@H](CO)C=C2
0, 42, 51